Calculated reactions, lowest barriers found (gas phase, electronic energies; relative to separate molecules; products apart, ions in contact; machine-learned potential, ±0.7 kcal/mol)

{
 "reactant": "F/C=N\\OF.N=C(O)CCl",
 "reactions_kcal_mol": [
  {
   "product": "F.O=NC(F)NC(=O)CCl",
   "reaction_energy": -79.9,
   "barrier": 13.7
  },
  {
   "product": "O=[NH+]C(F)NC(=O)CCl.[F-]",
   "reaction_energy": -30.6,
   "barrier": 37.4
  }
 ]
}